Lowest calculated barriers found (electronic energies, gas phase; closed-shell steps only; from a machine-learned potential)

C=C(C)C(=O)/C(C#CC)=C\F

| product | barrier (kcal/mol) | reaction energy (kcal/mol) | kind |
|---|---|---|---|
| CC1=C=C2C(=O)[C@]1(C)C[C@@H]2F | 71.6 ± 2.2 | +32.2 ± 0.8 |  |